Lowest calculated barriers found (gas phase, electronic energies; reactants and products apart; closed-shell steps only)

From C#CC1=C(N=C)OO1.CC1=NOCN1

| product | barrier (kJ/mol) | reaction energy (kJ/mol) |
|---|---|---|
| C#C[C@@]1(N2OCN=C2C)OO[C@H]1N=C | 163 ± 4 | -65 ± 4 |

From C=N/C(=N/N)C1=CC(C)O1

| product | barrier (kJ/mol) | reaction energy (kJ/mol) |
|---|---|---|
| C=N/C(=N/N)C(=O)/C=C/C | 123 ± 3 | -111 ± 3 |
| C=NC(=C=CC(C)O)N=N | 201 ± 3 | 55 ± 3 |
| C=N/C(NN)=C1\C=C(C)O1 | 386 ± 3 | 48 ± 3 |

From CO/C(Cl)=C(/C)C1(C)CP1C

| product | barrier (kJ/mol) | reaction energy (kJ/mol) |
|---|---|---|
| C=PC/C(C)=C(/C)C(Cl)OC | 147 ± 3 | 19 ± 3 |
| C=PC/C(C)=C(\C)C(Cl)OC | 204 ± 3 | 16 ± 3 |
| CO/C(Cl)=C(/C)C(C)/C=P\C | 269 ± 3 | 22 ± 3 |

From CO/C(=C/O)C(C)=S

| product | barrier (kJ/mol) | reaction energy (kJ/mol) |
|---|---|---|
| CO/C(C=O)=C(\C)S | 31 ± 2 | 5 ± 2 |
| CO[C@@]1(C=O)S[C@H]1C | 253 ± 9 | 8 ± 2 |
| C=C(S)/C(=C\O)OC | 262 ± 2 | 61 ± 2 |
| C.COC(=C=S)C=O | 304 ± 2 | 122 ± 2 |
| CO/C(CO)=C1/CS1 | 329 ± 9 | 85 ± 2 |

From F[C@@H]1C[C@]12C=CCN2

| product | barrier (kJ/mol) | reaction energy (kJ/mol) |
|---|---|---|
| CC(F)c1ccc[nH]1 | 238 ± 2 | -174 ± 2 |
| FCCc1ccc[nH]1 | 249 ± 2 | -159 ± 2 |
| FCCC1=C=CCN1 | 272 ± 2 | 114 ± 2 |
| C1=CC2(C=C2)NC1.F | 314 ± 2 | 137 ± 2 |
| F[C@@H]1C[C@@H]2C=C1NC2 | 344 ± 9 | 229 ± 9 |

From CC(C=N)CN=N

| product | barrier (kJ/mol) | reaction energy (kJ/mol) |
|---|---|---|
| C[C@@H]1CN=N[C@H]1N | 169 ± 2 | -74 ± 2 |
| C[C@@H]1C=NN[C@H]1N | 174 ± 2 | -85 ± 2 |
| C=CC=N.C=NN | 204 ± 2 | 83 ± 2 |
| CC(C=N)/C=N/N | 271 ± 2 | -23 ± 2 |
| CC(C=N)/C=N\N | 289 ± 2 | -30 ± 2 |

From CSC(=S)CO.NC1CP1O

| product | barrier (kJ/mol) | reaction energy (kJ/mol) |
|---|---|---|
| CS.NC1CP1OC(=S)CO | 206 ± 3 | 30 ± 3 |

From C=NC(/C=N/C)(CO)CF

| product | barrier (kJ/mol) | reaction energy (kJ/mol) |
|---|---|---|
| C=N/C(=C/NC)CF.C=O | 140 ± 3 | 104 ± 3 |
| C#N.CN/C=C(/CO)CF | 200 ± 3 | 29 ± 3 |
| C=NC(/C=N/C)CF.C=O | 398 ± 3 | 94 ± 3 |
| C=NC1(CF)CO1.[CH]NC | 453 ± 3 | 304 ± 3 |

From CC1=CCC(O)C=C1C

| product | barrier (kJ/mol) | reaction energy (kJ/mol) |
|---|---|---|
| CC1=C(C)CC(O)C=C1 | 179 ± 2 | 3 ± 2 |
| CC1=C(C)CCC(O)=C1 | 187 ± 2 | -14 ± 2 |
| C=C/C(C)=C(C)\C=C\O | 195 ± 2 | 80 ± 2 |
| CC1=C(C)[C@@H]2O[C@@H]2CC1 | 242 ± 2 | 56 ± 2 |
| CC1=C(C)C(O)CC=C1 | 245 ± 2 | 1 ± 2 |
| CC1=C(C)[C@@H]2[C@H](O)[C@@H]2C1 | 255 ± 2 | 52 ± 2 |
| C=C/C(C)=C(/C)CC=O | 269 ± 2 | 63 ± 2 |
| C[C@@H]1[C@H]2CC(O)=C[C@@]12C | 316 ± 2 | 45 ± 2 |

From C#CC(N)(N)S.SC1(S)CC1

| product | barrier (kJ/mol) | reaction energy (kJ/mol) |
|---|---|---|
| NC(N)=C(S)CSC1(S)CC1 | 217 ± 9 | -218 ± 3 |
| C=C(SC1(S)CC1)C(N)(N)S | 240 ± 9 | -165 ± 3 |

From C=C1CONC(=C)N1

| product | barrier (kJ/mol) | reaction energy (kJ/mol) |
|---|---|---|
| C=C(C=O)NC(C)=N | 185 ± 3 | -218 ± 2 |
| C=C1CON=C(C)N1 | 202 ± 2 | -72 ± 2 |
| C=C1CONC(C)=N1 | 228 ± 2 | -43 ± 2 |
| C=C1N=C(C)CON1 | 257 ± 2 | -25 ± 2 |
| C=C1[N-]OCC(C)=[NH+]1 | 263 ± 2 | 135 ± 3 |
| C=C1CO[N-]C(=C)[NH2+]1 | 319 ± 2 | 205 ± 2 |
| C#CCONC(C)=N | 327 ± 2 | 97 ± 2 |
| C1C[C@@]23NOC[C@@]12N3 | 386 ± 9 | 152 ± 3 |

From CC/C(N)=C(/C)CC#N

| product | barrier (kJ/mol) | reaction energy (kJ/mol) |
|---|---|---|
| C/C=C(\[NH3+])[C-](C)CC#N | 325 ± 3 | 262 ± 3 |
| C.C=C(N)/C(C)=C\C#N | 343 ± 9 | 73 ± 3 |